Isomers by computed energy, kcal/mol (gas phase, electronic energies; best shapes found; ±0.6 kcal/mol)

C[C@H]1[C@H](N)SC[C@@]1(O)F  0
C/C(=C\N)C(O)(F)CS  13
C/C(=C(\O)CS)C(N)F  19
C/C(=C(/F)CS)C(N)O  26

CC1(C)NCOCCS1  0
C=NC(C)(C)SCCO  8
C=CSC(C)(C)NCO  10
CC(C)=NCOCCS  13
C=C(C)SCCOCN  14
C=COCNC(C)(C)S  15
CC(C)NCOCC=S  20